Retro-[2+2] cycloaddition, calculated (electronic energies, gas phase; products apart; closed-shell steps only; from a machine-learned potential, ±2 kJ/mol)

reaction energy, barrier in kJ/mol
CN(O)[C@H](O)[C@@H]1CCO1 → C=CC(O)N(C)O.C=O: 56, 263
C=C1OC(C)(O)N1O → C/C(O)=N/O.C=C=O: -14, 114
CS[C@]1(C)OC[C@H]1Br → C=O.CS/C(C)=C/Br: 61, 208
O[C@]1(F)OC[C@]1(Cl)C(F)(F)Cl → C=C(Cl)C(F)(F)Cl.O=C(O)F: -40, 221
C=C1PNC1=O → C=C=C=O.N=P: 277, 276
O=C1OCN1CF → C=O.O=C=NCF: 69, 194